Calculated reactions (electronic energies, gas phase; relative to separate molecules; closed-shell steps only)

reaction, barrier (kcal/mol)
CC(=C=O)CNN >> CC1CNNC1=O  50 ± 1
CC(=C=O)CNN >> C/C(=C\[O-])C[NH+]=N  56 ± 2
CC(=C=O)CNN >> CC1=C(O)N(N)C1  64 ± 1
CC(=C=O)CNN >> CC(=C=O)C=N.N  70 ± 1
CCC(C)(S)S >> CCC(C)=S.S  46 ± 1
CCC(C)(S)S >> C=C(S)CC.S  60 ± 1
CCC(C)(S)S >> CC.CC(=S)S  77 ± 1
C=C(O)C1=C(C(C)C)C1 >> C=C1O/C1=C(\C)C(C)C  50 ± 1
C=C(O)C1=C(C(C)C)C1 >> CC(=O)C1=C(C(C)C)C1  59 ± 1
C=C(O)C1=C(C(C)C)C1 >> C/C(O)=C1/C[C@]12C[C@H]2C  62 ± 1
C=C(O)C1=C(C(C)C)C1 >> C=C(O)C(=C)C=C(C)C  63 ± 1
C=C(O)C1=C(C(C)C)C1 >> C/C=C1\C\C1=C(/O)CC  74 ± 1
C=C(O)C1=C(C(C)C)C1 >> C=C=C1CC1=C(C)C.O  76 ± 1
C=NC1=COCC12CN2 >> C1N=C2[C@H]1OC[C@]21CN1  44 ± 1
C=NC1=COCC12CN2 >> C[N-]C1=COCC12C=[NH+]2  64 ± 2
C=NC1=COCC12CN2 >> C1=C2NCN3CC23CO1  93 ± 1
CC1(O)CCS1.N#C/N=C/C=S >> CC1(OC(=N)/N=C/C=S)CCS1  52 ± 1
CC1(O)CCS1.N#C/N=C/C=S >> C[C@]1(O)SC[C@@H]1[C@H](C=S)N=C=N  61 ± 2
COC1OCN1C >> C=NC.COC=O  38 ± 1
COC1OCN1C >> C/N=C/OC.C=O  39 ± 1
C1SC2=C1[SiH2]2.C[C@]12B[C@]1(F)S2 >> CC12[BH-]3C4=C(CS4)[SiH2][S+]1C32F  -4 ± 1
C#CNC(O)C(=O)CBr >> C=C=N.O=CC(=O)CBr  35 ± 1
C#CNC(O)C(=O)CBr >> C#CN.O=CC(=O)CBr  45 ± 1
C#CNC(O)C(=O)CBr >> N=C=CO/C(=C/O)CBr  47 ± 1
C#CNC(O)C(=O)CBr >> C#CN[C@H]1O[C@]1(O)CBr  52 ± 1
C#CNC(O)C(=O)CBr >> O[C@H]1N=C=C[C@]1(O)CBr  59 ± 1